Calculated reactions, lowest barriers found (gas phase, electronic energies; reactants and products apart; closed-shell steps only; from a machine-learned potential)

Start: C#CC(=N)F.OC1=NCC1F
  C=C(C(=N)F)N1CC(F)C1=O   barrier 22 ± 1 kcal/mol; reaction energy -55 ± 1 kcal/mol  (addition)
  C#CC(=N)F.O=C1NCC1F   barrier 25 ± 1 kcal/mol; reaction energy -15 ± 1 kcal/mol  (hydrogen shift, carried by another molecule)
  C#C[C@@H](F)N[C@@]1(O)N=C[C@@H]1F   barrier 42 ± 1 kcal/mol; reaction energy -8 ± 1 kcal/mol  (addition)
  C=C(OC1=NCC1F)C(=N)F   barrier 58 ± 1 kcal/mol; reaction energy -31 ± 1 kcal/mol  (addition)
  N=C(F)/C=C/OC1=NCC1F   barrier 58 ± 1 kcal/mol; reaction energy -35 ± 1 kcal/mol  (addition)

Start: C=C(C)C(O)/C=C/Cl
  C=C1C[C@@H](CCl)[C@H]1O   barrier 62 ± 2 kcal/mol; reaction energy 3 ± 1 kcal/mol
  C=C1C[C@@H](Cl)C[C@@H]1O   barrier 66 ± 2 kcal/mol; reaction energy -18 ± 1 kcal/mol
  C[C@@H]1C[C@H](Cl)C=C1O   barrier 69 ± 1 kcal/mol; reaction energy -25 ± 1 kcal/mol
  C=C(C)[C@@H]1O[C@H]1CCl   barrier 73 ± 1 kcal/mol; reaction energy 8 ± 1 kcal/mol
  C#CC(O)C(=C)C.Cl   barrier 78 ± 1 kcal/mol; reaction energy 32 ± 1 kcal/mol  (loss of hydrogen chloride)
  C[C@@]1(O)C=C[C@H](Cl)C1   barrier 78 ± 2 kcal/mol; reaction energy -23 ± 1 kcal/mol

Start: C/C=N/OC#N.N#CC1C[SiH2]1
  CC1N=C=CC[SiH2]N1OC#N   barrier 10 ± 1 kcal/mol; reaction energy -16 ± 1 kcal/mol
  C[C@@H]1[C@H](C#N)C[SiH2]N1OC#N   barrier 32 ± 1 kcal/mol; reaction energy -49 ± 1 kcal/mol
  C/C=N/OC(=N)N=C=C1C[SiH2]1   barrier 43 ± 1 kcal/mol; reaction energy 2 ± 1 kcal/mol  (addition)

Start: C=CCC(=C)O.COC/C=N\S
  C=C(O)/C=C/CN(S)CCOC   barrier 44 ± 1 kcal/mol; reaction energy -14 ± 1 kcal/mol  (addition)

Start: C=CC(O)P(C)C
  C/C=C/O.C=PC   barrier 43 ± 1 kcal/mol; reaction energy 25 ± 1 kcal/mol
  CP(C)C/C=C/O   barrier 49 ± 1 kcal/mol; reaction energy -5 ± 1 kcal/mol  ([1,3] shift of a group)
  C=CCO.C=PC   barrier 66 ± 2 kcal/mol; reaction energy 30 ± 1 kcal/mol
  CP(C)/C=C/CO   barrier 68 ± 1 kcal/mol; reaction energy -1 ± 1 kcal/mol  ([1,3] shift of a group)
  C[C@@H]1O[C@H]1P(C)C   barrier 68 ± 1 kcal/mol; reaction energy 6 ± 1 kcal/mol
  C=C=CP(C)C.O   barrier 75 ± 1 kcal/mol; reaction energy 19 ± 1 kcal/mol  (loss of water)
  CP(C)[C@@H]1C[C@H]1O   barrier 75 ± 2 kcal/mol; reaction energy 4 ± 1 kcal/mol
  C=CC=O.CPC   barrier 77 ± 1 kcal/mol; reaction energy 14 ± 1 kcal/mol
  C.C=CC1OP1C   barrier 83 ± 1 kcal/mol; reaction energy 14 ± 1 kcal/mol  (loss of methane)
  C=C.CP(C)C=O   barrier 88 ± 1 kcal/mol; reaction energy 16 ± 1 kcal/mol  (loss of ethylene)
  CP1CCCC1O   barrier 90 ± 1 kcal/mol; reaction energy -18 ± 1 kcal/mol
  C=CC(=O)P(C)C.[H][H]   barrier 92 ± 1 kcal/mol; reaction energy 22 ± 1 kcal/mol  (loss of hydrogen)

Start: C=C(O)C(F)N(N)/C=C\Cl
  C=C1O[C@@H](CCl)N(N)[C@@H]1F   barrier 41 ± 1 kcal/mol; reaction energy -12 ± 1 kcal/mol
  N/N=C\C(Cl)C/C(O)=C\F   barrier 45 ± 1 kcal/mol; reaction energy -3 ± 1 kcal/mol  ([3,3] sigmatropic shift)
  N/N=C\C(Cl)C/C(O)=C/F   barrier 52 ± 1 kcal/mol; reaction energy -8 ± 1 kcal/mol  ([3,3] sigmatropic shift)
  C/C(O)=C\F.NN=C=CCl   barrier 67 ± 1 kcal/mol; reaction energy 35 ± 1 kcal/mol
  C=C(O)[C-](F)N([NH3+])/C=C\Cl   barrier 68 ± 1 kcal/mol; reaction energy 67 ± 1 kcal/mol  ([1,3] hydrogen shift)

Start: N#CN1CCN1.O=NC(=S)CO
  N#CN1CCN1SC(CO)N=O   barrier 28 ± 1 kcal/mol; reaction energy -16 ± 1 kcal/mol  (addition)
  N=C(OCC(=S)N=O)N1CCN1   barrier 43 ± 1 kcal/mol; reaction energy -18 ± 2 kcal/mol  (addition)

Start: C=C1/C(=C(/C)N)C1Br
  CC(=N)C1=C(C)C1Br   barrier 36 ± 1 kcal/mol; reaction energy -5 ± 1 kcal/mol  ([1,5] hydrogen shift)